Calculated reactions, lowest barriers found (gas phase, no zero-point energy; reactants and products apart; closed-shell steps only)

reaction, reaction energy, barrier (kcal/mol)
C=C(C)CC(=O)Oc1ccccc1 -> C[C@]12CC(=O)OC3=C[C@H]1C=C[C@@H]3C2 | 38.9 ± 0.6 | 63.5 ± 0.6
C=C(C)CC(=O)Oc1ccccc1 -> C=C1CC(=O)O[C@H]2C=CC=C[C@@H]2C1 | 20.0 ± 0.5 | 68.4 ± 0.6
C=C(C)CC(=O)Oc1ccccc1 -> CC(C)=CC(=O)Oc1ccccc1 | -3.6 ± 0.5 | 68.7 ± 0.6
C=C(C)CC(=O)Oc1ccccc1 -> C=C(C)/C=C(/O)Oc1ccccc1 | 20.6 ± 0.5 | 71.0 ± 0.5
C=C(C)CC(=O)Oc1ccccc1 -> C=C1CC(O)(Oc2ccccc2)C1 | 27.1 ± 0.5 | 73.3 ± 0.5
C=C(C(C)C)C(C)(C)O -> C=C(C)C(=C)C(C)C.O | 14.1 ± 0.4 | 66.7 ± 0.4
C=C(C(C)C)C(C)(C)O -> CC(C)C1(C)OC1(C)C | 5.6 ± 0.4 | 68.4 ± 0.4
C=C(C(C)C)C(C)(C)O -> CC(=O)C(C)(C)C(C)C | -13.3 ± 0.4 | 69.9 ± 0.4
C=C(C(C)C)C(C)(C)O -> C=CC(C)C.CC(C)=O | 9.5 ± 0.4 | 85.7 ± 0.4
C=C(C(C)C)C(C)(C)O -> C.C=C(C(C)=O)C(C)C | 4.0 ± 0.4 | 85.8 ± 0.4
C=CC(S/C=C/c1ccccc1)C(=O)O -> O=C(O)/C=C/CC(C=S)c1ccccc1 | -2.5 ± 1.1 | 27.2 ± 1.1
C=CC(S/C=C/c1ccccc1)C(=O)O -> C=C/C=C(/O)OC(C=S)c1ccccc1 | 31.6 ± 1.1 | 50.2 ± 1.1
C=CC(S/C=C/c1ccccc1)C(=O)O -> C=C=CC(=O)O.S=CCc1ccccc1 | 33.6 ± 1.1 | 54.5 ± 1.1
CNSC(N)F.O/C=C1/[C]O1 -> CNSC(F)[NH2+][C-]1O/C1=C\O | 0.4 ± 0.8 | 5.4 ± 0.8
CNSC(N)F.O/C=C1/[C]O1 -> CN(S[C@H](N)F)[C@H]1O/C1=C\O | -63.5 ± 0.8 | 22.5 ± 0.8
C/C=C(/C)C(=O)C1CCO1 -> C=CC(=O)/C(C)=C\C.C=O | 9.5 ± 0.4 | 56.4 ± 2.0
C/C=C(/C)C(=O)C1CCO1 -> C/C=C(/C)C(=O)C=O.C=C | 10.6 ± 0.4 | 67.2 ± 0.4
C/C=C(/C)C(=O)C1CCO1 -> C=C[C@](C)(C=O)[C@H]1CCO1 | 5.2 ± 0.4 | 73.0 ± 0.5
C=C(O)C(=C)C(S)OC -> C=C(O)C(=C)C=S.CO | 14.7 ± 0.6 | 39.0 ± 0.6
C=C(O)C(=C)C(S)OC -> C=C1[C@H](OC)S[C@@]1(C)O | -5.3 ± 0.6 | 43.9 ± 0.7
C=C(O)C(=C)C(S)OC -> C=C(O)/C(C)=C\S.C=O | 8.4 ± 0.7 | 49.1 ± 0.7
C=C(O)C(=C)C(S)OC -> C=C(O)/C(C)=C/S.C=O | 5.4 ± 0.6 | 50.6 ± 0.6
C=C(O)C(=C)C(S)OC -> C=C(O)[C@]1(C)S[C@@H]1OC | -6.5 ± 0.6 | 50.9 ± 2.1
C=C(O)C(=C)C(S)OC -> C=C(C(C)=O)C(S)OC | -10.6 ± 0.6 | 57.9 ± 0.7
C=C(O)C(=C)C(S)OC -> C=CC(=C)O.COC=S | 8.2 ± 0.6 | 75.7 ± 0.6
C=CC(S/C=C/C(C)=O)P(C)C -> CC(=O)C1CC=C(P(C)C)SC1 | -22.3 ± 0.8 | 58.5 ± 0.8
C=CC(S/C=C/C(C)=O)P(C)C -> C=CC(S/C=C/C(=C)O)P(C)C | 10.9 ± 0.8 | 67.1 ± 0.8
C=CC(S/C=C/C(C)=O)P(C)C -> CC1=C=CS[C@H](P(C)C)[C@@H](C)O1 | 29.4 ± 0.8 | 81.6 ± 0.8
NC1C[O+]1[B-](F)(F)F -> NC(CF)OB(F)F | -6.3 ± 0.6 | 42.8 ± 0.6